Lowest calculated barriers found (gas phase, no zero-point energy; reactants and products apart; machine-learned potential, ±3 kJ/mol)

reactant: FCC(Cl)OCS
product: Cl.F/C=C/OCS
barrier: 197 kJ/mol
reaction energy: +103 kJ/mol

reactant: FCC(Cl)OCS
product: C=S.OC(Cl)CF
barrier: 197 kJ/mol
reaction energy: +71 kJ/mol

reactant: FCC(Cl)OCS
product: C=C(Cl)OCS.F
barrier: 290 kJ/mol
reaction energy: +54 kJ/mol

reactant: FCC(Cl)OCS
product: FC(Cl)COCS
barrier: 337 kJ/mol
reaction energy: +9 kJ/mol


reactant: C=[N+](C[SiH3])[B-]1(S)CC1=O
product: O=C1CB(S)N(C[SiH3])C1
barrier: 97 kJ/mol
reaction energy: -282 kJ/mol


reactant: N[C@H]1[C@@H](Cl)N2N[C@@]12N
product: N[C@H]1C=NN[C@@]1(N)Cl
barrier: 66 kJ/mol
reaction energy: -151 kJ/mol

reactant: N[C@H]1[C@@H](Cl)N2N[C@@]12N
product: N=C1NN[C@H](Cl)[C@@H]1N
barrier: 257 kJ/mol
reaction energy: -133 kJ/mol


reactant: C[C@H](O)[C@@H](N)S.ClC#CN1C=NO1
product: C[C@H](O)[C@H](S)[NH2+]/C(=[C-]/Cl)N1C=NO1
barrier: 91 kJ/mol
reaction energy: +29 kJ/mol


reactant: C#CCC(=C)O.CB1CO1
product: C#CCC1(O)CC1.CB=O
barrier: 91 kJ/mol
reaction energy: -133 kJ/mol

reactant: C#CCC(=C)O.CB1CO1
product: C#CCC(=C)OB(C)OC
barrier: 94 kJ/mol
reaction energy: -273 kJ/mol


reactant: CC(N)OC(=O)C(=O)Br
product: C=CN.O=C(O)C(=O)Br
barrier: 116 kJ/mol
reaction energy: +87 kJ/mol

reactant: CC(N)OC(=O)C(=O)Br
product: C[C@H]1N[C@@](O)(C(=O)Br)O1
barrier: 247 kJ/mol
reaction energy: +84 kJ/mol


reactant: CC/C(S)=C(\C)[SiH2]N
product: CC/C([S-])=C(\C)[SiH2][NH3+]
barrier: 56 kJ/mol
reaction energy: +54 kJ/mol

reactant: CC/C(S)=C(\C)[SiH2]N
product: CCC(=S)C(C)[SiH2]N
barrier: 197 kJ/mol
reaction energy: -22 kJ/mol

reactant: CC/C(S)=C(\C)[SiH2]N
product: CC.CC(=C=S)[SiH2]N
barrier: 304 kJ/mol
reaction energy: +68 kJ/mol


reactant: NPC1(O)OCC=C1O
product: NPC(=O)/C(O)=C\CO
barrier: 181 kJ/mol
reaction energy: +16 kJ/mol

reactant: NPC1(O)OCC=C1O
product: N/P=C(O)/C(O)=C\CO
barrier: 195 kJ/mol
reaction energy: +29 kJ/mol

reactant: NPC1(O)OCC=C1O
product: N/P=C1/OCC=C1O.O
barrier: 216 kJ/mol
reaction energy: +25 kJ/mol

reactant: NPC1(O)OCC=C1O
product: NPc1occc1O.O
barrier: 233 kJ/mol
reaction energy: +4 kJ/mol

reactant: NPC1(O)OCC=C1O
product: NP[C@]12OCC[C@@]1(O)O2
barrier: 267 kJ/mol
reaction energy: +45 kJ/mol

reactant: NPC1(O)OCC=C1O
product: NPC(=O)OC/C=C/O
barrier: 341 kJ/mol
reaction energy: -26 kJ/mol